Calculated reactions, lowest barriers found (gas phase, electronic energies; products apart; closed-shell steps only; machine-learned potential, ±0.6 kcal/mol)

product, reaction energy, barrier (kcal/mol)

CCO/C=C/Cc1ccccc1
C=C.O=CCCc1ccccc1	+9	50

C=COCOc1ccccc1
C=C=O.COc1ccccc1	+8	76
C#C.OCOc1ccccc1	+31	85

C=COCc1ccc(N)cc1
C=C1C=CC(N)=CC1CC=O	+12	44
C#C.Nc1ccc(CO)cc1	+34	82

C#CCO/C=C\C(F)F
C=C=CC(C=O)C(F)F	-20	30
C=C=C.O=C=CC(F)F	+2	50
C#CCOC=C=CF.F	+35	81